[R]C(=C)C1CC1: computed barriers against R (gas phase, electronic energies; closed-shell steps only; lowest routes found)

R = amino: C=C(N)C1CC1 → C=CCC(=C)N

| R | barrier (kcal/mol) | reaction energy (kcal/mol) |
|---|---|---|
| methyl | 62.9 ± 2.0 | -5.4 ± 0.2 |
| methoxycarbonyl | 61.5 ± 2.0 | -5.8 ± 0.4 |
| isopropyl | 62.9 ± 2.0 | -5.4 ± 0.3 |
| 4-pyridyl | 62.7 ± 2.1 | -4.5 ± 0.8 |
| formyl | 63.9 ± 2.0 | -5.6 ± 0.3 |
| silyl | 62.1 ± 2.1 | -5.2 ± 0.4 |
| ethynyl | 62.6 ± 2.0 | -5.6 ± 0.3 |
| chloro | 63.1 ± 2.0 | -5.3 ± 0.4 |
| difluoromethyl | 62.3 ± 2.1 | -5.7 ± 0.6 |
| fluoro | 64.2 ± 2.0 | -4.5 ± 0.4 |
| chloromethyl | 62.4 ± 2.1 | -5.9 ± 0.5 |
| amino | 64.5 ± 2.0 | -6.2 ± 0.4 |
| dihydroxyboryl | 64.2 ± 2.1 | -2.4 ± 0.6 |
| 4-cyanophenyl | 63.0 ± 2.2 | -5.3 ± 0.9 |